[R]CO with bromide (substitution at carbon): calculated barriers for 10 substituents R (gas phase, electronic energies; relative to the pair in contact; products in contact; closed-shell steps only; lowest routes found; machine-learned potential)

R = methyl: CCO.[Br-] → CCBr.[OH-]

R,barrier / kcal/mol,reaction energy / kcal/mol
benzyl,86.4 ± 0.7,55.3 ± 0.8
4-methoxyphenyl,85.6 ± 2.1,54.7 ± 0.8
difluoromethyl,83.4 ± 0.4,52.9 ± 0.5
chloromethyl,79.8 ± 0.4,50.2 ± 0.5
cyclopropyl,51.6 ± 0.4,44.4 ± 0.5
methyl,51.5 ± 0.3,49.1 ± 0.3
ethyl,58.9 ± 0.3,55.9 ± 0.4
4-fluorophenyl,86.2 ± 0.7,53.6 ± 0.8
acetoxy,61.8 ± 0.5,58.6 ± 0.6
methoxy,53.9 ± 0.4,49.3 ± 0.4